Hydrogen shift: 10 computed examples (electronic energies, gas phase; closed-shell steps only; from a machine-learned potential)

reaction energy in kcal/mol
CCC1=NCNN1C → CCC1=[N+](C)[N-]CN1: +25 ± 1
CC1CN/C(=N\CS)C1 → C[C-]1C[NH2+]/C(=N\CS)C1: +85 ± 1
C1=C2CCNN2C1 → C1=C2CC[NH2+]N2[CH-]1: +56 ± 1
CN1C=COCC1F → C[NH+]1C=CO[CH-]C1F: +63 ± 1
C1CC2(CCN2)CN1 → [CH-]1C[NH2+]CC12CCN2: +63 ± 1
CCC1NCCN1C → CCC1N[CH-]C[NH+]1C: +74 ± 1
CCC1=C(N)C(F)OCC1=O → CC[C@H]1C(=[NH2+])[C@H](F)OC=C1[O-]: +50 ± 2
CC1(F)NCCC1=O → CC1(F)[NH2+]CC=C1[O-]: +43 ± 1
C=NC1(OO)CC=C(F)SO1 → C=NC1(OO)C=C[C-](F)[SH+]O1: +44 ± 1
CCC1[NH+]=CC2=C1C[BH2-]O2 → CC[C@H]1N=CC2=[O+][BH2-]C[C@@H]21: -11 ± 1